Computed reactions and their energies (gas phase, electronic energies; products apart; ±0.03 eV)

# CN(C)C#CC(C)(O)C(=O)O

| product | reaction energy (eV) | kind |
|---|---|---|
| C[N+](C)=C=CC(C)(O)C(=O)[O-] | 0.69 | [1,4] hydrogen shift |
| CC(O)=C=CN(C)C.O=C=O | -0.62 | loss of carbon dioxide |
| CC(=O)C#CN(C)C.O.[C-]#[O+] | 0.84 |  |
| C#CN(C)C.CC(=O)C(=O)O | 0.62 |  |

# C=COC(=S)C1C/C1=C/C

| product | reaction energy (eV) | kind |
|---|---|---|
| C=CO[C@@]1(S)[C@H]2C[C@]21C=C | 0.89 |  |
| C#C.C/C=C1/CC1C(=O)S | 1.15 | loss of acetylene |
| C/C=C1/CC1=C=S.CC=O | 1.11 | loss of acetaldehyde |
| C/C=C(\C=C=S)CCC=O | -0.91 |  |
| C=CO[C@@H]1S[C@H](C)C2=C[C@H]21 | 0.95 |  |